Calculated reactions, lowest barriers found (gas phase, no zero-point energy; products apart; machine-learned potential, ±3 kJ/mol)

From C#C/C=C/OC(C=C)CC#N
* C#CC(C=O)C/C=C/CC#N, Ea = 142 kJ/mol, reaction energy -56 kJ/mol
* C#CC=C=O.C/C=C/CC#N, Ea = 192 kJ/mol, reaction energy 25 kJ/mol
* C#C/C=C/O/C=C/CN=C=C, Ea = 215 kJ/mol, reaction energy 127 kJ/mol

---

From C=CC(S)O/C=C/c1ccncc1
* O=CC(C/C=C/S)c1ccncc1, Ea = 117 kJ/mol, reaction energy -62 kJ/mol
* C=C[C@]1(S)O[C@H]1/C=C1/C=CN=CC1, Ea = 346 kJ/mol, reaction energy 133 kJ/mol